Substituent effects on [R]C1=CC(=O)OC1=O with hydrogen bromide (addition), calculated (gas phase, no zero-point energy; relative to separate molecules; lowest routes found)

R = cyclobutyl: Br.O=C1C=C(C2CCC2)C(=O)O1 → O=C1CC(Br)(C2CCC2)C(=O)O1

R,barrier / kcal/mol,reaction energy / kcal/mol
hydroxy,34.4 ± 0.7,-10.7 ± 0.6
cyclobutyl,38.5 ± 0.9,-13.9 ± 0.8
methylsulfinyl,39.0 ± 0.8,-15.8 ± 0.8
trimethylsilyl,40.0 ± 0.9,-13.6 ± 0.8
ethyl,40.6 ± 0.8,-13.4 ± 0.7
methyl,41.5 ± 0.7,-13.2 ± 0.6
oxiranyl,41.7 ± 0.8,-14.1 ± 0.8
dimethylphosphino,41.8 ± 0.8,-13.8 ± 0.8
methylsulfonyl,41.9 ± 2.2,-20.5 ± 0.8
silyl,42.5 ± 0.7,-12.8 ± 0.7
chloromethyl,42.6 ± 0.7,-15.4 ± 0.7
carboxymethyl,43.0 ± 0.8,-15.1 ± 0.8
propargyl,43.2 ± 0.8,-14.3 ± 0.8
fluoro,43.4 ± 0.7,-15.0 ± 0.6